Computed reactions, easiest found (gas phase, electronic energies; products apart)

{"reactant": "CCP1CCC(C)N1S", "reactions_kcal_mol": [{"product": "CC[PH]1=[N+]([S-])C(C)CC1", "reaction_energy": 20, "barrier": 35, "error": 1, "type": "[1,3] hydrogen shift"}, {"product": "C=CCCP(CC)NS", "reaction_energy": 16, "barrier": 76, "error": 1}, {"product": "CCP1CCC(C)=N1.S", "reaction_energy": 2, "barrier": 79, "error": 1, "type": "loss of hydrogen sulfide"}]}


{"reactant": "O=C1SSOC=C2CN12", "reactions_kcal_mol": [{"product": "O=CC12CN1C(=O)SS2", "reaction_energy": -28, "barrier": 25, "error": 2, "type": "[1,3] shift of a group"}]}


{"reactant": "O=C1C=C(O)N=NC1", "reactions_kcal_mol": [{"product": "C=[N+]1N=C(O)C=C1[O-]", "reaction_energy": -5, "barrier": 29, "error": 1, "type": "[1,2] shift of a group"}, {"product": "O=C1C=C([O-])[NH+]=NC1", "reaction_energy": 11, "barrier": 35, "error": 1, "type": "[1,3] hydrogen shift"}, {"product": "[O-]c1c[nH+]nc(O)c1", "reaction_energy": -16, "barrier": 41, "error": 1, "type": "[1,2] hydrogen shift"}, {"product": "O=C1C=NN=C(O)C1", "reaction_energy": -8, "barrier": 42, "error": 1, "type": "[1,5] hydrogen shift"}, {"product": "Oc1cnnc(O)c1", "reaction_energy": -23, "barrier": 52, "error": 1, "type": "[1,3] hydrogen shift"}, {"product": "O=C1CN=NC(=O)C1", "reaction_energy": 2, "barrier": 64, "error": 1, "type": "[1,3] hydrogen shift"}, {"product": "O=C1C=NN2[C@H](O)[C@@H]12", "reaction_energy": 16, "barrier": 72, "error": 1}]}